Computed reactions, easiest found (gas phase, no zero-point energy; relative to separate molecules; products apart, ions in contact)

reaction, reaction energy, barrier (kcal/mol)
C#[N+][O-].O=[N+]([O-])/C=C/CCl>>[O-][N+]#CC(/C=[N+](/[O-])O)CCl  -12 ± 1  30 ± 1
C#[N+][O-].O=[N+]([O-])/C=C/CCl>>[O-][N+]1=CC(CCl)ON=CO1  -13 ± 1  33 ± 1
CP(C)/C=C/[N+](=O)[O-].[N-]=[N+]=N>>CP(C)[C@@H]1N=NN[C@H]1[N+](=O)[O-]  -27 ± 1  20 ± 1
CP(C)/C=C/[N+](=O)[O-].[N-]=[N+]=N>>CP(C)[C@@H]1NN=N[C@H]1[N+](=O)[O-]  -20 ± 1  22 ± 1
CP(C)/C=C/[N+](=O)[O-].[N-]=[N+]=N>>CP(C)(=N)/C=C/[N+](=O)[O-].N#N  -67 ± 1  27 ± 1
CP(C)/C=C/[N+](=O)[O-].[N-]=[N+]=N>>CP(C)CC(N=[N+]=[N-])[N+](=O)[O-]  -18 ± 1  29 ± 1
CP(C)/C=C/[N+](=O)[O-].[N-]=[N+]=N>>CP(C)/C=C/N=O.N#N.N=O  -7 ± 2  91 ± 1
O=[N+]([O-])/C=C/C(F)(F)F.[N-]=[N+]=N>>O=[N+]([O-])[C@@H]1N=NN[C@H]1C(F)(F)F  -24 ± 1  16 ± 1
O=[N+]([O-])/C=C/C(F)(F)F.[N-]=[N+]=N>>O=[N+]([O-])[C@@H]1NN=N[C@H]1C(F)(F)F  -27 ± 1  18 ± 1
O=[N+]([O-])/C=C/C(F)(F)F.[N-]=[N+]=N>>O=[N+](O)/C=C/C(F)(F)F.[N-]=[N+]=[N-]  38 ± 2  42 ± 2